Computed activation energies (electronic energies, gas phase; closed-shell steps only)

**C[Si]1(N=O)CC1**

| product | barrier (kcal/mol) | kind |
|---|---|---|
| C=C/[Si](C)=N\O | 44.6 ± 2.0 |  |

**CCC1=C(COC)OCC1C**

| product | barrier (kcal/mol) | kind |
|---|---|---|
| CCC(C(=O)COC)=C(C)C | 70.6 ± 0.5 |  |
| CCC(=C=COC)C(C)CO | 87.5 ± 0.4 |  |

**NNCC=C=C1CC1**

| product | barrier (kcal/mol) | kind |
|---|---|---|
| CCC#C/C=C/NN | 61.7 ± 0.6 |  |
| N.N=CC=C=C1CC1 | 69.5 ± 0.6 | loss of ammonia |

**COC(=O)C(C)CCF**

| product | barrier (kcal/mol) | kind |
|---|---|---|
| C=CC(C)C(=O)OC.F | 63.6 ± 0.6 | loss of hydrogen fluoride |
| C/C=C(/O)OC.C=CF | 76.3 ± 0.6 |  |
| CO/C(O)=C(\C)CCF | 78.0 ± 0.6 | [1,3] hydrogen shift |
| CC(=C=O)CCF.CO | 80.9 ± 0.6 | loss of methanol |
| C=O.CC([C]O)CCF | 108.0 ± 0.6 | loss of formaldehyde |

**CC(O)(O)C[BH2-][O+]1OC=C1O**

| product | barrier (kcal/mol) | kind |
|---|---|---|
| CC(O)(O)C[BH2-]/[O+]=C(\O)C=O | 7.3 ± 2.1 | ring opening |

**C=N[C@H]1CC[C@@]1(C)CO**

| product | barrier (kcal/mol) | kind |
|---|---|---|
| C/N=C/CC/C(C)=C\O | 44.4 ± 0.6 |  |
| C[C@@]12CC[C@@H]1NCOC2 | 56.0 ± 0.7 |  |
| C=C(CO)CC/C=N/C | 56.2 ± 0.6 |  |
| C=NC(=C)C(C)(C)CO | 88.0 ± 2.1 |  |
| C=NC(CC)C(=C)CO | 101.2 ± 0.6 |  |

**CC(C)[C@](N)(S)[C@H](C)O**

| product | barrier (kcal/mol) | kind |
|---|---|---|
| CC(C)[C@]([NH3+])([S-])[C@H](C)O | 30.4 ± 0.6 | [1,3] hydrogen shift |
| CC(C)=C(N)C(C)O.S | 76.5 ± 0.6 | loss of hydrogen sulfide |
| CC(C)[C@@](O)(S)[C@@H](C)N | 81.5 ± 0.7 |  |

**C=CP(O)CC=N**

| product | barrier (kcal/mol) | kind |
|---|---|---|
| C=CN.C=CP=O | 29.0 ± 0.5 |  |
| C=CNC/C=P/O | 31.6 ± 0.5 | [3,3] sigmatropic shift |
| C/C=P/O.C=C=N | 65.2 ± 0.5 |  |
| CC1OP1CC=N | 70.8 ± 0.5 |  |
| C=CP([O-])/[NH+]=C/C | 71.0 ± 0.5 |  |

**C=C(P)C(/C=C(\C)N)OC**

| product | barrier (kcal/mol) | kind |
|---|---|---|
| C/C(P)=C/C=C(\C)N.C=O | 43.5 ± 0.7 | loss of formaldehyde |
| C=C(P)/C=C/C(C)N.C=O | 45.6 ± 0.7 | loss of formaldehyde |
| COC(/C=C(\C)N)C(C)=P | 59.6 ± 0.7 | [1,3] hydrogen shift |
| C=C=P.CO/C=C/C(C)N | 61.7 ± 0.7 |  |
| C=C(P)C(CC(C)=N)OC | 63.2 ± 0.7 | [1,3] hydrogen shift |

**C/C=C1\CCNC1(C)SC**

| product | barrier (kcal/mol) | kind |
|---|---|---|
| C=S.CCC1=C(C)NCC1 | 36.5 ± 0.7 |  |
| C/C=C1\CCN=C1C.CS | 38.9 ± 0.7 | loss of methanethiol |
| C=NC(C)(SC)C(=C)CC | 81.3 ± 0.7 |  |
| CC/C(CC=N)=C(\C)SC | 81.5 ± 0.7 |  |
| CC[C@]12CCN1[C@@]2(C)SC | 93.8 ± 0.7 |  |

**OC1(C=C=S)CN1**

| product | barrier (kcal/mol) | kind |
|---|---|---|
| OC1=CC(=S)CN1 | 37.2 ± 0.5 | [1,3] shift of a group |
| N=C/C(O)=C\C=S | 42.5 ± 2.1 |  |
| NCC(=O)C=C=S | 42.6 ± 2.1 |  |
| C/N=C(/O)C=C=S | 62.5 ± 0.5 |  |
| O.S=C=CC1=NC1 | 63.4 ± 0.5 | loss of water |
| C=C=S.O=C1CN1 | 64.3 ± 0.5 |  |

**C=CCC(=O)NCCOC**

| product | barrier (kcal/mol) | kind |
|---|---|---|
| C=CC.COCCN=C=O | 59.8 ± 0.7 | loss of propene |
| COCCN1CCCC1=O | 82.1 ± 0.7 |  |
| COCCNC1C=CCO1 | 90.3 ± 0.7 |  |
| C=CCC(N)=O.C=COC | 94.2 ± 0.7 |  |
| COCCNC1=CCCO1 | 104.1 ± 0.8 |  |